Calculated reaction energies (electronic energies, gas phase; reactants and products apart)

C=C/C(C)=C(/O)N(C)O
→ C/N=C(O)/C(C)=C\CO: energy change -1.60 ± 0.03 eV
→ CC/C=C(C)\C(O)=N\O: energy change -0.90 ± 0.03 eV

C=C1CC(Cl)(N=O)S1
→ S=C1CON=C(Cl)C1: energy change -0.94 ± 0.02 eV
→ C=C1CON=C(Cl)S1: energy change -0.79 ± 0.03 eV
→ C=C1C/C(=N\[O-])[S+]1Cl: energy change +1.27 ± 0.02 eV
→ C=C1C=C(N=O)S1.Cl: energy change +0.75 ± 0.09 eV

N=C1CC=CP1.O=CSC1CC1
→ N=C1C[C@H]([C@H](O)SC2CC2)C=P1: energy change -0.57 ± 0.04 eV
→ N=C1CC=CP1OCSC1CC1: energy change -0.87 ± 0.04 eV